Calculated barriers for different R in [R]C1=CC1 with nitric acid ([3+2] cycloaddition) (electronic energies, gas phase; relative to separate molecules; lowest routes found; ±0.7 kcal/mol)

R = propynyl: CC#CC1=CC1.O=[N+]([O-])O → CC#C[C@@]12C[C@@H]1ON(O)O2

R,barrier / kcal/mol,reaction energy / kcal/mol
aminomethyl,21.3,-31.8
carbamoyl,23.2,-33.6
H,21.9,-29.4
propynyl,26.8,-24.8
propargyl,21.0,-30.9